Isomers by computed energy, kJ/mol (gas phase, electronic energies; best shapes found; ±3 kJ/mol)

CC1=C(Cl)CC=C(C#N)C1  0
C[C@@]12C[C@]1(C#N)C=C[C@@H]2Cl  59
CC1=C[C@@H](C#N)[C@H]2C[C@@]12Cl  68
C[C@@H]1C=C(C#N)[C@@H]2C[C@]12Cl  68
C=C1C[C@@H](C#N)[C@H]2C[C@@]12Cl  74

---

C=NC1=C(S)CCC1Cl  0
CNC1=C(Cl)CC=C1S  12
C/N=C1\C(=S)CCC1Cl  13
C/N=C1/[C@@H](Cl)C[C@H]2S[C@@H]12  15
C/N=C1\C(S)=CCC1Cl  17
CNC1=C(S)C=CC1Cl  21
C=N[C@@]12[C@H](Cl)C[C@@H]1[C@@H]2S  145

---

Cc1coc(C)c1C=C=O  0
C=c1occ(C)/c1=C/C=O  38
CC1=CO[C@@H]2C[C@]12C=C=O  124
C=C1OC=C(C)C12CC2=O  160

---

CCOC(F)(F)C(=S)Br  0
CCOC(F)(Br)C(F)=S  27
CCOC1(Br)SC1(F)F  61

---

C#CC#CC1=C(C)CC1=C  0
C#CC=C=C1C(=C)CC1=C  36
C=C1C=C=C=C=C=C(C)C1  178
C=C1CC2(C)C=C=C=C=C12  264

---

O=C1OCC[C@@H](F)[C@@H]1O  0
C=C[C@@H](F)[C@H](O)C(=O)O  29
OC1=C(O)C(F)CCO1  74
O=C=C(O)C(F)CCO  170

---

CC[C@@H]1C[C@H](N)C(=N)[C@H]1C  0
CCC(CC)CC(N)C#N  15
CCC(CC)CC1NC1=N  162

---

CSC(=O)CN/N=C\F  0
C=NNC(F)C(=O)SC  14
CS[C@@]1(O)CN=N[C@H]1F  31

---

C=C1SC1C=N  0
N=CC=C=CS  28
C=C1N=CC1S  29
C#CC(S)C=N  54

---

CNC1=NNCC1=S  0
CNC1=C(S)CN=N1  41
CNC1=C([S-])CN=[NH+]1  72
C/N=C1/NNCC1=S  80
CNC1=[N+]=NCC1[S-]  130
CN=C=NNCC=S  161
CNC1=NN2CC12S  187